Calculated relative energies of isomers, eV (gas phase, electronic energies; best shapes found; ±0.03 eV)

CCC#CN(C)C(=O)CC < CCC#C/N=C(\CC)OC < CCC#CNC1(OC)CC1
0.00, 0.59, 1.79